[1,5] shift of a group: 6 computed examples (gas phase, electronic energies; closed-shell steps only; ±0.6 kcal/mol)

(reaction energy; kcal/mol)
- FC#CC(F)=C1CC1 → C=C1CC(F)=C=C1F: -20
- C=NC(=C)C#CCCl → C=C=C=C(CCl)N=C: 8
- C=CC1(CCl)CC=CC=N1 → C=CC1C=CN=C(CCl)C1: -2
- CC#C/C=N\C(C)=O → CC(C)=C=CN=C=O: -10
- COc1cccc([SiH3])c1 → COC1=CC([SiH3])C=C=C1: 74
- CC1(CN)C=CC=C1F → CC1=CC=CC1(F)CN: -2